Lowest calculated barriers found (gas phase, electronic energies; reactants and products apart; ±0.5 kcal/mol)

Reactant: CC(=S)N1CO1.CC(C#N)CN
Product: C[C@@H](C#N)CNS[C@H](C)N1CO1
Reaction energy: -7.5 kcal/mol
Barrier: 50.8 kcal/mol

Reactant: CC1(F)N/C1=N\N
Product: CC(=N)F.[C-]#[N+]N
Reaction energy: 2.0 kcal/mol
Barrier: 27.1 kcal/mol

Reactant: CC1(F)N/C1=N\N
Product: CC(N)(F)C#[N+][NH-]
Reaction energy: -1.9 kcal/mol
Barrier: 39.7 kcal/mol

Reactant: CC1(F)N/C1=N\N
Product: CC(=N)/C(F)=N/N
Reaction energy: -32.2 kcal/mol
Barrier: 43.1 kcal/mol

Reactant: CC1(F)N/C1=N\N
Product: CC1=NC/1=N\N.F
Reaction energy: 16.9 kcal/mol
Barrier: 55.6 kcal/mol